Computed reactions and barriers (electronic energies, gas phase; relative to separate molecules; ±0.8 kcal/mol)

C(=[CH2:1])[CH:2]1CSP1.C1=NPC[C:4]1=[S:3]>>C1=NPC[CH:4]1[S:3][CH2:1]/C=[C:2]1/CSP1
broken C2–H5; formed C1–S3, H5–C4
barrier 17.8 kcal/mol   energy change -20.3 kcal/mol

C1=NP[CH2:4]C1=[S:3].C1SPC1[CH:2]=[CH2:1]>>C1=C([S:3][CH2:1][CH2:2]C2CSP2)[CH:4]=[PH]=N1
broken C4–H5; formed C1–S3, C2–H5
barrier 17.8 kcal/mol   energy change -30.0 kcal/mol

C(=[CH2:1])[CH:2]1CSP1.C1=NPC[C:4]1=[S:3]>>C1=NPC[C:4]1([CH2:1]/C=[C:2]1/CSP1)[SH:3]
broken C2–H5; formed C1–C4, H5–S3
barrier 20.0 kcal/mol   energy change -21.4 kcal/mol

C1=[N:4]PCC1=[S:3].C1SPC1[CH:2]=[CH2:1]>>C1=C2CP[N:4]1[C@@H:2]([C@@H]1CSP1)[CH2:1][S:3]2
formed C1–S3, C2–N4
barrier 30.6 kcal/mol   energy change 14.2 kcal/mol

C(C1CSP1)=[CH2:1].C1=[N:3]PCC1=[S:2]>>C1=C([S:2]/[CH:1]=C\C2CSP2)CP[NH:3]1
broken C1–H4; formed C1–S2, H4–N3
barrier 59.6 kcal/mol   energy change -21.3 kcal/mol